Isomers by computed energy, eV (electronic energies, gas phase; best shapes found; ±0.02 eV)

CC(=O)/N=C(/F)CS  0.00
C/C(O)=N/C(F)=C/S  0.40
C=C(O)N/C(F)=C/S  1.14

N=C1CC(F)NC1=O  0.00
N=C1CC(F)N=C1O  0.58
CC(F)/N=C(/O)C#N  0.92
NC1=C(O)N=C(F)C1  0.98